Ring closure (ring of 4): 12 computed examples (gas phase, no zero-point energy; closed-shell steps only; from a machine-learned potential)

barrier in kJ/mol
C=C/C(C)=C/NCC | CCNC1CC=C1C | 162 ± 2
C=CC1=CCCO1 | C1=C2OCCC2C1 | 214 ± 1
C=N/C(CC)=C(\C)N(C)C | CCC1=NCC1(C)N(C)C | 131 ± 3
C=N/C(=C\C)CC(=O)S | CC1CN=C1CC(=O)S | 179 ± 3
CCSCC(=C=O)N=O | CCSCC1=NOC1=O | 37 ± 3
CC(C)=N/N=C(\C)Cl | CC1(C)N=NC1(C)Cl | 209 ± 2
N=NC(O)=C=CN | N/C=C1\NN=C1O | 135 ± 2
C=NC(=C=C=O)OC | COC1=NCC1=C=O | 120 ± 2
C=CC(C=C)=CCl | C=CC1=CCC1Cl | 157 ± 2
CC/C(O)=C(/Br)C(=S)SC | CCC1(O)SC(SC)=C1Br | 94 ± 3
C=CC(O)(F)N(C)NC | CN[N+]1(C)C[CH-]C1(O)F | 280 ± 3
C=C1C(Br)=CC/C1=C(/C)Br | CC1(Br)CC2=C1CC=C2Br | 223 ± 3